Calculated relative energies of isomers, kcal/mol (electronic energies, gas phase; best shapes found; machine-learned potential, ±0.6 kcal/mol)

C[C@H]1NN=C(Cl)[C@H]1C=S < C/C=C(C=S)/C(Cl)=N\N < CC/C(C=S)=C(/Cl)N=N < C/C=C(/C=S)[C-](Cl)[NH+]=N
0.0, 11.5, 14.8, 27.9

---

CC1=NOC(C)O1 < CC(=O)C(C)N=O < C=CO/C(C)=N\O < C[C@H]1O[C@@]1(C)N=O
0.0, 20.3, 23.7, 40.8

---

CS(=O)(=O)[C@H]1CC[C@@H](CC#N)C1 < CS(=O)(=O)[C@H]1CC[C@@H](C=C=N)C1 < C=S(=O)(O)C1CCC(CC#N)C1 < C=CC(CC#N)CC=S(C)(=O)O
0.0, 27.3, 46.7, 61.1

---

C=C([SiH3])C(C)[SiH2]OC < CO/C(C)=C(/[SiH3])C[SiH3] < C=C([SiH3])C(C)([SiH3])OC < CO[C@]1(C)[SiH2][C@@]1(C)[SiH3]
0.0, 31.0, 39.7, 46.0